Isomers by computed energy, eV (gas phase, no zero-point energy; best shapes found; machine-learned potential, ±0.03 eV)

CCC1(CC)SB1C < CCB(C)C(=S)CC < C/C=C(/S)B(C)CC < CCB(C)CCC=S
0.00, 0.61, 0.78, 0.91

CC1(CO)CN=CSC1 < C[C@@]1(CS)CN=C[C@H]1O < C[C@]12CSN(C[C@H]1O)C2 < C=NCC(C)(C=O)CS < CC(CS)C/N=C\C=O < [C-]#[N+]CC(C)(CO)CS
0.00, 0.10, 0.18, 0.65, 0.77, 0.81

F[B-](F)(F)O/C=C\C=[SH+] < FB(F)OC(F)/C=C\S < FB(F)O[C@@H]1[C@H](F)[C@@H]1S
0.00, 0.60, 1.51

O=C(CC(F)F)/N=C\O < O=C/N=C(\O)CC(F)F < O/C=N\C(O)=C\C(F)F < O/C=N\C(O)=C/C(F)F
0.00, 0.03, 0.77, 0.79